Easiest reactions found, calculated (gas phase, no zero-point energy; relative to the pair in contact; products in contact; closed-shell steps only; ±3 kJ/mol)

Reactions of CS(=O)(=O)OCBr.O=N[O-]

| product | barrier (kJ/mol) | reaction energy (kJ/mol) | kind |
|---|---|---|---|
| C=O.CS(=O)(=O)ON=O.[Br-] | 37 | -36 | loss of bromide |
| C=S(=O)([O-])OCBr.O=NO | 58 | 56 | hydrogen transfer between molecules |
| CS(=O)(=O)[O-].O=NOCBr | 76 | -102 | substitution at carbon |
| CON=O.O=S([O-])OCBr | 103 | -43 | substitution at carbon |
| C=O.CS(=O)(=O)[O-].O=NBr | 139 | -108 | loss of formaldehyde |

Reactions of CS(=O)(=O)OCCN.O=N[O-]

| product | barrier (kJ/mol) | reaction energy (kJ/mol) | kind |
|---|---|---|---|
| CS(=O)(=O)[O-].NCCON=O | 76 | -64 | substitution at carbon |
| CON=O.NCCOS(=O)[O-] | 143 | 43 | substitution at carbon |

Reactions of CS(=O)(=O)OCS.O=[N+]=O

| product | barrier (kJ/mol) | reaction energy (kJ/mol) | kind |
|---|---|---|---|
| C=S(=O)=O.C=[SH+].O=[N+]([O-])O | 264 | 168 |  |

Reactions of CCCOS(C)(=O)=O.O=[N+]=O

| product | barrier (kJ/mol) | reaction energy (kJ/mol) | kind |
|---|---|---|---|
| O=[N+]([O-])O.[CH2+]S(=O)OCCC | 263 | 183 |  |

Reactions of C=[OH+].CS(=O)(=O)OCF

| product | barrier (kJ/mol) | reaction energy (kJ/mol) | kind |
|---|---|---|---|
| C=[O+]S(C)(=O)=O.OCF | 36 | 23 | halogen transfer |